Calculated reaction energies (electronic energies, gas phase; reactants and products apart; ±0.6 kcal/mol)

Start: CBC.CC(C)CCl

| product | reaction energy (kcal/mol) |
|---|---|
| CB(C)CC(C)CCl.[H][H] | +4 |
| CB(C)C(Cl)C(C)C.[H][H] | +2 |
| C.CBCC(C)CCl | -3 |
| C.CB(Cl)CC(C)C | -39 |